Computed reactions and their energies (electronic energies, gas phase; relative to separate molecules; machine-learned potential, ±0.7 kcal/mol)

{"reactant": "CSC(=O)CS.SC1=NOCC1", "reactions_kcal_mol": [{"product": "CSC(O)(CS)N1OCCC1=S", "reaction_energy": -6, "type": "addition"}, {"product": "CSC(=O)CS/N=C(/S)CCO", "reaction_energy": -33}, {"product": "CSC(O)(CS)N1OCC=C1S", "reaction_energy": 14, "type": "addition"}]}

{"reactant": "CC#C[C@@H]1N[C@@H]1S(C)(=O)=O", "reactions_kcal_mol": [{"product": "CC#C/C=[NH+]\\C=S(C)(=O)[O-]", "reaction_energy": 5, "type": "ring opening"}, {"product": "CC1=C=CNC=S(C)(=O)O1", "reaction_energy": 48, "type": "[3,3] sigmatropic shift"}, {"product": "CC#CC1NC1=S(C)(=O)O", "reaction_energy": 56, "type": "[1,3] hydrogen shift"}, {"product": "C=S(=O)(O)C1NC1C#CC", "reaction_energy": 47, "type": "[1,3] hydrogen shift"}, {"product": "C/C=C1\\[C@H]2[C@@H](S(C)(=O)=O)N12", "reaction_energy": 18}]}